Calculated reactions (gas phase, no zero-point energy; ±2 kJ/mol)

Reactant: C=C1C(=C)P1S
Product: C=C=C(C)P=S
Barrier: 141 kJ/mol

Reactant: C=C1C(=C)P1S
Product: C=C1P=C1CS
Barrier: 225 kJ/mol


Reactant: COC(C)(N)SC(C)C
Product: CC(C)S.COC(C)=N
Barrier: 151 kJ/mol

Reactant: COC(C)(N)SC(C)C
Product: CC(=N)SC(C)C.CO
Barrier: 236 kJ/mol

Reactant: COC(C)(N)SC(C)C
Product: CC(N)=S.COC(C)C
Barrier: 304 kJ/mol

Reactant: COC(C)(N)SC(C)C
Product: C.COC(=N)SC(C)C
Barrier: 384 kJ/mol


Reactant: BO[C@@H](C)[C@@H](Cl)CC
Product: CCC(C)/C=[O+]/[BH2-]Cl
Barrier: 220 kJ/mol

Reactant: BO[C@@H](C)[C@@H](Cl)CC
Product: BOC(C)/C=C/C.Cl
Barrier: 244 kJ/mol

Reactant: BO[C@@H](C)[C@@H](Cl)CC
Product: CCCC(C)OBCl
Barrier: 251 kJ/mol

Reactant: BO[C@@H](C)[C@@H](Cl)CC
Product: BO.C=CC(Cl)CC
Barrier: 293 kJ/mol

Reactant: BO[C@@H](C)[C@@H](Cl)CC
Product: BO.C/C=C(/Cl)CC
Barrier: 297 kJ/mol

Reactant: BO[C@@H](C)[C@@H](Cl)CC
Product: BOC=C.CCCCl
Barrier: 480 kJ/mol